Computed activation energies (gas phase, no zero-point energy; ±0.6 kcal/mol)

CSC(O)/C=C/C=O
1. C=S.O=CC/C=C/O; activation energy 44 kcal/mol
2. CS.O=C/C=C/C=O; activation energy 50 kcal/mol  (loss of methanethiol)
3. CS[C@H]1O[C@H]1/C=C\O; activation energy 55 kcal/mol
4. CSC(O)C=C=CO; activation energy 74 kcal/mol  ([1,3] hydrogen shift)